Calculated reactions, lowest barriers found (gas phase, no zero-point energy; products apart, ions in contact; from a machine-learned potential)

product, barrier, reaction energy (eV)

From CC(=O)Nc1ccno1
C/C(O)=N\c1ccno1	1.88 ± 0.03	+0.42 ± 0.03  ([1,3] hydrogen shift)
CC(=O)NC(=O)C=C=N	2.32 ± 0.03	-0.55 ± 0.03
C=C(O)Nc1ccno1	3.24 ± 0.03	+1.09 ± 0.03  ([1,3] hydrogen shift)
C=C=O.N=C1CC=NO1	3.58 ± 0.03	+2.07 ± 0.03  (loss of ketene)
C.O=C=Nc1ccno1	3.71 ± 0.03	+0.76 ± 0.03  (loss of methane)


From C=CC(O)(CF)CS
C/C=C(\O)CF.C=S	1.77 ± 0.02	+1.10 ± 0.02
C/C=C(/O)CF.C=S	2.13 ± 0.03	+1.19 ± 0.02
C=C/C(=C/S)CF.O	3.23 ± 0.02	+0.56 ± 0.02  (loss of water)
CC(CF)C(=O)CS	3.28 ± 0.02	-0.49 ± 0.02
C=CC(=[OH+])CF.C[S-]	3.65 ± 0.03	+2.62 ± 0.09
C=CC(=O)CF.CS	3.74 ± 0.03	+0.64 ± 0.02  (loss of methanethiol)